Calculated reactions, lowest barriers found (gas phase, electronic energies; products apart; closed-shell steps only; machine-learned potential)

product, barrier, reaction energy (kJ/mol)

From CC(C)[C@@]1(C)S[C@@H]1C
C/C(S)=C(\C)C(C)C	229 ± 9	+15 ± 2
C=C(C(C)C)C(C)S	231 ± 2	+25 ± 2
CC(C)=C(C)C(C)S	242 ± 2	+19 ± 2

* * *

From O=CNOCCF
O/C=N/OCCF	193 ± 2	+16 ± 2  ([1,3] hydrogen shift)
N=CO.O=CCF	211 ± 2	-86 ± 2
C=CF.O=CNO	277 ± 2	+59 ± 2
C=CONC=O.F	279 ± 2	+42 ± 2  (loss of hydrogen fluoride)

* * *

From O=C=C1CCCC1(P)Cl
Cl.O=C=C1CCCC1=P	124 ± 3	+46 ± 3  (loss of hydrogen chloride)

* * *

From CCOCN(C)C(C)C
CC(C)N(C)C.CC=O	251 ± 3	+35 ± 3  (loss of acetaldehyde)
CC.CC(C)N(C)C=O	384 ± 9	-62 ± 3  (loss of ethane)
C=NC(C)C.CCOC	394 ± 3	+73 ± 3
C=NC.CCOC(C)C	399 ± 3	+69 ± 3

* * *

From CCONC#N
CC=O.N=C=N	135 ± 2	-131 ± 2  (loss of acetaldehyde)
CCON1C=N1	299 ± 2	+180 ± 2

* * *

From CCC(S)C(C)=C=O
CC[C@@H]([S-])[C@H](C)C#[O+]	181 ± 3	+160 ± 9  ([1,3] hydrogen shift)
CC[C@@H]([S-])[C@@H](C)C#[O+]	195 ± 2	+145 ± 9  ([1,3] hydrogen shift)
CC#CO.CCC=S	237 ± 2	+216 ± 2
CCC1SC(O)=C1C	280 ± 3	+7 ± 2
C/C=C/S.CC#CO	295 ± 2	+220 ± 2
CC1=C(O)CCC1S	296 ± 2	-60 ± 2
CC.CC(=C=O)C=S	331 ± 2	+51 ± 2  (loss of ethane)
CC(=C=O)C(C)CS	377 ± 2	+4 ± 2